Loss of ketene, calculated reaction energy (gas phase, electronic energies; products apart; closed-shell steps only; ±0.5 kcal/mol)

(reaction energy; kcal/mol)
C=C(O)CC(=O)C(C)(C)OC → C=C(O)C(C)(C)OC.C=C=O: 25.6
C=COC(C)(C=C)CO → C/C=C(/C)CO.C=C=O: 5.1
C=C(O)C(N)=C=C=C(C)C → C=C=O.CC(C)=CC#CN: 16.7
C=C=C(C(=C)O)C(S)CC → C=C=O.CC#CC(S)CC: 17.7
C=C(O)C(C)/C=C\OC → C/C=C/COC.C=C=O: 20.6
C=COC(C)N=C=S → C/C=N/C=S.C=C=O: 28.4